Easiest reactions found, calculated (electronic energies, gas phase; reactants and products apart)

reactant: NC1(O)CCCC1=O
product: N.O=C1CCCC1=O
barrier: 186 ± 2 kJ/mol
reaction energy: +71 ± 2 kJ/mol

reactant: NC1(O)CCCC1=O
product: NC1=CCCC1=O.O
barrier: 235 ± 2 kJ/mol
reaction energy: +33 ± 2 kJ/mol

reactant: NC1(O)CCCC1=O
product: N=C1CCCC1=O.O
barrier: 241 ± 2 kJ/mol
reaction energy: +62 ± 2 kJ/mol

reactant: NC1(O)CCCC1=O
product: NC1(O)CCC=C1O
barrier: 330 ± 2 kJ/mol
reaction energy: +45 ± 2 kJ/mol

reactant: C=CNC(Br)C(=O)O
product: Br.C=C/N=C/C(=O)O
barrier: 124 ± 2 kJ/mol
reaction energy: +82 ± 2 kJ/mol

reactant: C=CNC(Br)C(=O)O
product: N=CCO/C(O)=C\Br
barrier: 272 ± 2 kJ/mol
reaction energy: +155 ± 2 kJ/mol

reactant: C=CNC(Br)C(=O)O
product: C/C=N/C(Br)C(=O)O
barrier: 292 ± 2 kJ/mol
reaction energy: -7 ± 2 kJ/mol

reactant: C=CNC(Br)C(=O)O
product: C=CNC(Br)=C(O)O
barrier: 317 ± 2 kJ/mol
reaction energy: +105 ± 2 kJ/mol

reactant: C=CNC(Br)C(=O)O
product: C/C=[NH+]/C(Br)=C(\[O-])O
barrier: 335 ± 2 kJ/mol
reaction energy: +67 ± 2 kJ/mol

reactant: C=P.CC(=O)OC1=CC(=O)C=CC1=O
product: C=PC1CC(=O)C(OC(C)=O)=CC1=O
barrier: 103 ± 4 kJ/mol
reaction energy: -104 ± 4 kJ/mol

reactant: C=P.CC(=O)OC1=CC(=O)C=CC1=O
product: CC(=O)OC1=C2C=CC(=O)C1CPO2
barrier: 126 ± 9 kJ/mol
reaction energy: +37 ± 4 kJ/mol

reactant: C=P.CC(=O)OC1=CC(=O)C=CC1=O
product: CC(=O)OC1=CC(=O)C2C=C1OPC2
barrier: 132 ± 9 kJ/mol
reaction energy: +42 ± 4 kJ/mol

reactant: O=C1C=CC(=O)C(CCO)=C1.S
product: O=C1C=CC(O)(S)C=C1CCO
barrier: 142 ± 9 kJ/mol
reaction energy: -17 ± 4 kJ/mol

reactant: O=C1C=CC(=O)C(CCO)=C1.S
product: O=C1C=CC(O)(S)C(CCO)=C1
barrier: 146 ± 9 kJ/mol
reaction energy: -10 ± 4 kJ/mol

reactant: O=C1C=CC(=O)C(CCO)=C1.S
product: O=C1CC(S)C(=O)C=C1CCO
barrier: 210 ± 4 kJ/mol
reaction energy: -65 ± 4 kJ/mol

reactant: O=C1C=CC(=O)C(CCO)=C1.S
product: O=C1C=C(CCO)C(=O)C(S)C1
barrier: 222 ± 4 kJ/mol
reaction energy: -59 ± 4 kJ/mol